Computed reactions and their energies (gas phase, no zero-point energy; reactants and products apart; closed-shell steps only; machine-learned potential, ±0.6 kcal/mol)

Start: CC(C)=C(Cl)C(C)S
- C/C=C(/Cl)C(C)(C)S: reaction energy 5.7 kcal/mol  ([1,3] shift of a group)
- CC(C)[C@@]1(Cl)S[C@@H]1C: reaction energy -3.3 kcal/mol
- C=C(C)/C(Cl)=C\C.S: reaction energy 20.8 kcal/mol  (loss of hydrogen sulfide)
- CC(C)=C=C(C)S.Cl: reaction energy 27.5 kcal/mol  (loss of hydrogen chloride)
- C[C@@H]1C(C)(C)[C@]1(S)Cl: reaction energy 9.5 kcal/mol

---

Start: C#CC#CCS.C[C@@H]1CN2C[C@H]12
- C[C@@H]1CC(C#CCS)=CN2C[C@H]12: reaction energy -63.8 kcal/mol